[R]C1=CC(=O)C=CC1=O with vinyl alcohol (addition): computed barriers for 8 substituents R (gas phase, no zero-point energy; relative to separate molecules; lowest routes found; from a machine-learned potential)

R = trifluoromethyl: C=CO.O=C1C=CC(=O)C(C(F)(F)F)=C1 → O=CCC1CC(=O)C(C(F)(F)F)=CC1=O

R,barrier / kcal/mol,reaction energy / kcal/mol
chloromethyl,22.4 ± 0.9,-28.8 ± 0.9
chloro,22.8 ± 0.8,-29.6 ± 0.8
aminomethyl,22.9 ± 0.9,-27.4 ± 0.9
difluoromethyl,23.2 ± 1.0,-28.5 ± 1.0
carboxymethyl,23.6 ± 0.6,-28.4 ± 0.6
H,24.0 ± 0.5,-29.0 ± 0.5
trifluoromethyl,25.1 ± 1.1,-29.3 ± 1.1
hydroxymethyl,25.4 ± 0.5,-29.5 ± 0.5